Loss of hydrogen chloride, calculated (electronic energies, gas phase; products apart; closed-shell steps only; ±0.6 kcal/mol)

reaction energy, barrier in kcal/mol
FSC#CSC1=CN(Cl)N1>>Cl.FSC#CSC1=CN=N1  20  24
CN(C)C[C@@]1(Cl)OCC[C@H]1S>>CN(C)/C=C1\OCCC1S.Cl  18  34
CC(=O)C(O)(F)Cl>>CC(=O)C(=O)F.Cl  5  37
CCC(Cl)O/C(C)=C/Br>>C/C=C/O/C(C)=C/Br.Cl  20  46
C#CC(C)(Cl)CP(C)OC>>C#C/C(C)=C/P(C)OC.Cl  12  48
ClCN1CCC(Cl)O1>>Cl.O=CCC/N=C/Cl  -16  49
ClCN1CCC(Cl)O1>>Cl.ClCN1CC=CO1  22  49
C[C@@H]1NCC[C@H]1Cl>>CC1=CCCN1.Cl  13  56
CCC(F)(Cl)CCCl>>C/C=C(\F)CCCl.Cl  19  56
C[C@@H](N)[C@@H](Cl)C(=O)F>>C/C(N)=C/C(=O)F.Cl  -3  65
C=C(Cl)C(/C=C/O)C(C)=O>>C=C=C(/C=C/O)C(C)=O.Cl  23  67
C[C@@H](F)[C@@H]1C[C@H]1Cl>>CC(F)C1C=C1.Cl  43  81
C[C@@H](F)[C@@H]1C[C@H]1Cl>>CC(F)C1=CC1.Cl  43  81
ClC1=CCN=CC1>>C1=CC=NCC=1.Cl  75  88